Lowest calculated barriers found (electronic energies, gas phase; reactants and products apart; closed-shell steps only)

**N#Cc1ccc(Cl)cc1.NO**

| product | barrier (kcal/mol) | reaction energy (kcal/mol) |
|---|---|---|
| N=C(NO)c1ccc(Cl)cc1 | 50.5 ± 0.8 | -13.5 ± 0.8 |
| N=C(ON)c1ccc(Cl)cc1 | 52.6 ± 0.8 | -11.0 ± 0.8 |
| N#CC1=CC=C(Cl)CC1NO | 61.8 ± 0.8 | 10.8 ± 0.8 |

**C#N.NO**

| product | barrier (kcal/mol) | reaction energy (kcal/mol) |
|---|---|---|
| N=CNO | 51.8 ± 0.3 | -14.1 ± 0.3 |
| N=CON | 53.5 ± 0.3 | -12.4 ± 0.3 |

**N#CCCO.NO**

| product | barrier (kcal/mol) | reaction energy (kcal/mol) |
|---|---|---|
| N=C=CCO.[NH3+][O-] | 40.8 ± 0.5 | 51.5 ± 0.5 |
| N=C(CCO)ON | 51.1 ± 0.5 | -10.9 ± 0.5 |
| N=C(CCO)NO | 53.1 ± 0.5 | -14.1 ± 0.5 |
| CC=O.NO.[C-]#[NH+] | 75.2 ± 0.5 | 32.9 ± 0.5 |

**N#CB(O)O.NO**

| product | barrier (kcal/mol) | reaction energy (kcal/mol) |
|---|---|---|
| N=C(NO)B(O)O | 55.4 ± 0.5 | -6.3 ± 0.5 |